Computed reactant, transition state and product (gas phase, electronic energies; ±0.6 kcal/mol)

FON1O[C@H]2C[C@H]21 → O=[N+]1O[C@H]2C[C@H]21.[F-] (dissociation)

Start (Å)
F -2.198 0.765 2.313
O -1.163 -0.083 1.740
N -0.717 0.607 0.655
O -1.303 -0.044 -0.544
C -0.045 -0.659 -0.851
C 0.981 0.409 -1.035
C 0.590 -0.039 0.342
H -0.045 -1.648 -1.281
H 0.667 1.382 -1.385
H 1.961 0.071 -1.340
H 1.234 -0.377 1.135

Saddle point (Å), 8.9 kcal/mol above the start
F -0.709 -0.224 2.595
O -1.670 0.011 1.544
N -0.997 0.719 0.445
O -1.372 -0.116 -0.684
C -0.044 -0.659 -0.785
C 0.868 0.490 -1.056
C 0.397 0.204 0.341
H 0.079 -1.696 -1.049
H 0.479 1.340 -1.599
H 1.909 0.245 -1.208
H 1.020 0.071 1.203

Product (Å), -16.6 kcal/mol from the start
F -1.292 -0.935 2.346
O -1.595 0.588 1.508
N -0.947 0.590 0.500
O -1.327 -0.266 -0.629
C 0.060 -0.642 -0.756
C 0.881 0.559 -1.058
C 0.475 0.255 0.363
H 0.275 -1.679 -0.949
H 0.428 1.391 -1.575
H 1.929 0.379 -1.251
H 1.073 0.145 1.249

Changing bonds at start, saddle and product (Å; atoms numbered as listed): F1–O2 1.46, 1.44, 1.77


CCN(C)C1(F)CNC1 → C=C(F)N(C)CC.C=N (retro-[2+2] cycloaddition)

Start (Å)
C 1.298 -1.927 -0.926
C 0.378 -1.546 0.230
N -0.488 -0.386 0.030
C -1.464 -0.584 -1.034
C 0.147 0.871 -0.019
F 0.879 1.045 -1.213
C 0.939 1.271 1.233
N -0.153 2.202 1.643
C -0.766 2.067 0.288
H 0.740 -2.108 -1.843
H 2.028 -1.147 -1.125
H 1.830 -2.845 -0.676
H -0.282 -2.384 0.460
H 0.976 -1.370 1.122
H -2.175 0.239 -1.039
H -1.010 -0.646 -2.025
H -2.010 -1.506 -0.840
H 1.178 0.491 1.949
H 1.838 1.826 0.970
H -0.746 1.720 2.306
H -0.523 2.928 -0.332
H -1.837 1.886 0.282

Saddle point (Å), 63.9 kcal/mol above the start
C 0.796 -2.157 -0.539
C 0.143 -1.304 0.546
N -0.591 -0.118 0.099
C -1.680 -0.461 -0.811
C 0.151 1.015 -0.297
F 1.054 0.737 -1.353
C 1.216 1.449 0.947
N 0.605 1.498 2.179
C -0.606 2.179 -0.656
H 0.061 -2.519 -1.256
H 1.553 -1.599 -1.082
H 1.264 -3.026 -0.079
H -0.576 -1.914 1.095
H 0.901 -1.001 1.266
H -2.356 0.385 -0.903
H -1.335 -0.740 -1.811
H -2.228 -1.301 -0.387
H 1.956 0.657 0.801
H 1.633 2.403 0.638
H 0.390 0.545 2.473
H -1.300 2.590 0.059
H -0.275 2.777 -1.490

Product (Å), +8.9 kcal/mol from the start
C 0.537 -2.546 -0.892
C 0.595 -1.631 0.322
N -0.017 -0.312 0.109
C -1.469 -0.295 0.130
C 0.537 0.446 -0.898
F 1.882 0.396 -0.862
C 0.331 2.874 1.679
N 0.147 2.004 2.590
C -0.054 1.211 -1.818
H -0.487 -2.705 -1.227
H 1.107 -2.126 -1.720
H 0.966 -3.516 -0.644
H 0.066 -2.077 1.163
H 1.626 -1.480 0.631
H -1.815 0.723 0.290
H -1.909 -0.672 -0.799
H -1.812 -0.913 0.957
H 0.606 2.634 0.652
H 0.203 3.922 1.929
H 0.302 1.072 2.203
H -1.124 1.265 -1.898
H 0.561 1.821 -2.456

Bond lengths, start to saddle to product (Å; atoms in order): C5–C7 1.53, 1.69, 3.55; N8–C9 1.49, 3.16, 4.48